Calculated barriers (gas phase, no zero-point energy; closed-shell steps only; from a machine-learned potential)

C/C(=N/[CH3:1])[CH:2]1C[CH2:3]1>>C/C(N=[CH2:1])=[CH:2]\C[CH3:3]
broken C1-H4, C2-C3; formed C3-H4
barrier 66.7 ± 0.5 kcal/mol

---

CC/C(C(=O)[CH3:2])=[N:1]\C>>CC/C(C([O-])=[CH2:2])=[NH+:1]\C
broken C2-H3; formed N1-H3
barrier 44.8 ± 0.6 kcal/mol

CC/C(=N\C)C([CH3:1])=[O:2]>>CC/C(=N\C)C(=[CH2:1])[OH:2]
broken C1-H3; formed O2-H3
barrier 70.8 ± 0.6 kcal/mol

CC(=O)/C(=N/[CH3:2])[CH2:1][CH3:3]>>CC(=O)C(N=[CH2:2])=[CH2:1].[CH4:3]
broken C1-C3, C2-H4; formed C3-H4
barrier 81.2 ± 0.6 kcal/mol

CC/C(=[N:1]\[CH3:2])[C:3](C)=[O:4]>>CCC1=[N+:1]([CH2-:2])[C:3]1(C)[OH:4]
broken C2-H5; formed N1-C3, O4-H5
barrier 88.0 ± 0.6 kcal/mol

---

C/[N:2]=[C:1](\C[SH:3])c1cccs1>>C[NH:2][C:1]1(c2cccs2)C[S:3]1
broken S3-H4; formed C1-S3, N2-H4
barrier 53.2 ± 0.7 kcal/mol

c1csc(/C(=N/[CH3:2])[CH2:1][SH:3])c1>>[SH2:3].c1csc(C(N=[CH2:2])=[CH2:1])c1
broken C1-S3, C2-H4; formed S3-H4
barrier 59.6 ± 0.7 kcal/mol

C/N=C(\C[SH:1])[c:2]1scc[cH:3]1>>C/N=C1\C[S:1][C:2]12SC=C[CH2:3]2
broken S1-H4; formed S1-C2, C3-H4
barrier 63.9 ± 2.2 kcal/mol